[R]C(CN)CCC: computed barriers for 6 substituents R (gas phase, no zero-point energy; products apart; closed-shell steps only; lowest routes found; machine-learned potential, ±0.6 kcal/mol)

R = chloro: CCCC(Cl)CN → C=N.CCCCCl

| R | barrier relative to R = H (kcal/mol) | reaction energy (kcal/mol) |
|---|---|---|
| 2-hydroxyethyl | 0 | 20 |
| trimethylsilyl | 0 | 20 |
| chloro | 3 | 25 |
| fluoro | 9 | 26 |
| carbamoyl | 3 | 24 |
| H | 0 | 21 |
(R = H: 105 kcal/mol)